Calculated reactions, lowest barriers found (gas phase, no zero-point energy; products apart; closed-shell steps only; machine-learned potential, ±0.8 kcal/mol)

Start: CP(C)CC(N)(C#N)CC(=O)O

| product | barrier (kcal/mol) | reaction energy (kcal/mol) | kind |
|---|---|---|---|
| CP(C)CC([NH3+])(C#N)/C=C(/[O-])O | 62.2 | 41.8 | [1,3] hydrogen shift |
| CP(C)CC1(N)CC(=O)OC1=N | 64.3 | 0.8 |  |
| C=C(O)O.CP(C)/C=C(/N)C#N | 70.0 | 46.3 |  |
| CP(C)CC(C)(N)C#N.O=C=O | 82.6 | -6.4 | loss of carbon dioxide |
| CP(C)CC(N)(C#N)C=C=O.O | 84.5 | 40.8 | loss of water |